Computed barriers for different R in [R]C(C=C)OC(=O)CCCl ([3,3] sigmatropic shift) (electronic energies, gas phase; lowest routes found; machine-learned potential, ±0.8 kcal/mol)

R = ethyl: C=CC(CC)OC(=O)CCCl → CC/C=C/COC(=O)CCCl

barrier, reaction energy (kcal/mol)
dimethylamino: 24, -2
amino: 31, -1
phenyl: 41, -3
ethyl: 43, +1
methylsulfonyl: 51, 0